Computed reactions and barriers (electronic energies, gas phase; reactants and products apart)

CO[C:1]1([Br:2])C(C)(C)O[NH:3]1 → CO[C:1]1=[N:3]OC1(C)C.[BrH:2] (loss of hydrogen bromide): broken C1–Br2, N3–H4; formed Br2–H4; barrier 17 ± 1 kcal/mol, energy change 8 ± 1 kcal/mol

COC1(Br)N[O:1][C:2]1(C)[CH3:3] → COC(Br)(N[OH:1])[C:2](C)=[CH2:3] (rearrangement): broken O1–C2, C3–H4; formed O1–H4; barrier 62 ± 1 kcal/mol, energy change 0 ± 1 kcal/mol

COC1(Br)N[O:1][C:2]1(C)[CH3:3] → CO[C@@]1(Br)N[O:1][CH2:3][C@H:2]1C (rearrangement): broken O1–C2, C3–H4; formed O1–C3, C2–H4; barrier 84 ± 1 kcal/mol, energy change -11 ± 1 kcal/mol

* * *

C1O[CH:4]([Cl:3])O1.O=[C:1]=[C:2]1COC1 → O=[C:1]([C:2]1([CH:4]2OCO2)COC1)[Cl:3] (two become one): broken Cl3–C4; formed C1–Cl3, C2–C4; barrier 33 ± 1 kcal/mol, energy change -40 ± 1 kcal/mol

ClC1O[CH2:3]O1.O=[C:1]=[C:2]1COC1 → O=[CH:1][C:2]1([C@H:3]2O[C@H](Cl)O2)COC1 (addition): broken C3–H4; formed C1–H4, C2–C3; barrier 56 ± 1 kcal/mol, energy change -34 ± 1 kcal/mol

* * *

CCSO[CH3:1].NC(/N=[CH:3]/P)=[S:2] → CCSO[CH2:1][CH:3](P)/N=C(/N)[SH:2] (addition): broken C1–H4; formed C1–C3, H4–S2; barrier 45 ± 1 kcal/mol, energy change -14 ± 1 kcal/mol

COSC[CH3:1].NC(/N=[CH:3]/P)=[S:2] → COSC[CH2:1][CH:3](P)/N=C(/N)[SH:2] (addition): broken C1–H4; formed C1–C3, H4–S2; barrier 48 ± 1 kcal/mol, energy change -13 ± 1 kcal/mol

* * *

CC/[C:1]([CH:2]=O)=[N:3]/[Cl:4] → CC[C:1]#[N:3].[ClH:4].[O+]#[C-:2] (fragmentation): broken C1–C2, C2–H5, N3–Cl4; formed Cl4–H5; barrier 35 ± 1 kcal/mol, energy change -25 ± 1 kcal/mol

CC/[C:1]([CH:2]=O)=[N:3]/[Cl:4] → CC[C:1]#[N:3].O=[CH:2][Cl:4] (fragmentation): broken C1–C2, N3–Cl4; formed C2–Cl4; barrier 40 ± 1 kcal/mol, energy change -24 ± 1 kcal/mol

C[CH2:1]/C(C=O)=[N:2]/Cl → C/[CH:1]=C(\C=O)[NH:2]Cl ([1,3] hydrogen shift): broken C1–H3; formed N2–H3; barrier 62 ± 1 kcal/mol, energy change 4 ± 1 kcal/mol

* * *

C[C:4](C)=CC=[CH2:3].O=C1[C:1](F)=[C:2]1Cl → C[C:4]1(C)C=C[CH2:3][C@:1]2(F)C(=O)[C@@:2]21Cl ([4+2] cycloaddition): formed C1–C3, C2–C4; barrier 21 ± 1 kcal/mol, energy change -45 ± 1 kcal/mol

C=C[CH:3]=[C:4](C)C.FC1=[C:2](Cl)C1=[O:1] → C=C[C@@H:3]1[C@:2]2(Cl)C(F)=C2[O:1][C:4]1(C)C ([4+2] cycloaddition): formed O1–C4, C2–C3; barrier 32 ± 1 kcal/mol, energy change 7 ± 1 kcal/mol

CC(C)=C[CH:4]=[CH2:3].F[C:2]1=C(Cl)C1=[O:1] → CC(C)=C[C@@H:4]1[C@@:2]2(F)C(Cl)=C2[O:1][CH2:3]1 ([4+2] cycloaddition): formed O1–C3, C2–C4; barrier 35 ± 1 kcal/mol, energy change 5 ± 1 kcal/mol

CC(C)=C[CH:4]=[CH2:3].FC1=[C:2](Cl)C1=[O:1] → CC(C)=C[C@@H:4]1[C@:2]2(Cl)C(F)=C2[O:1][CH2:3]1 ([4+2] cycloaddition): formed O1–C3, C2–C4; barrier 36 ± 1 kcal/mol, energy change 10 ± 1 kcal/mol

C[C:4](C)=CC=[CH2:3].FC1=C(Cl)[C:2]1=[O:1] → C[C:4]1(C)C=C[CH2:3][O:1][C:2]12C(F)=C2Cl ([4+2] cycloaddition): formed O1–C3, C2–C4; barrier 43 ± 1 kcal/mol, energy change -15 ± 1 kcal/mol

* * *

C=C(C)[C@@H](F)[C:1]([C@H](C)[SH:3])=[CH2:2] → C=C(C)[C@@H](F)[C@@:1]1([CH3:2])[C@H](C)[S:3]1 (rearrangement): broken S3–H4; formed C1–S3, C2–H4; barrier 54 ± 1 kcal/mol, energy change -6 ± 1 kcal/mol

C[C@@H](S)[C:3]([C@@H](F)C(=[CH2:1])[CH3:2])=[CH2:4] → C[C@@H](S)[C@@H:3]1[C@@H](F)C(=[CH2:2])[CH2:1][CH2:4]1 (rearrangement): broken C2–H5; formed C1–C4, C3–H5; barrier 71 ± 2 kcal/mol, energy change -14 ± 1 kcal/mol

C[C@@H](S)[C:3]([C@@H](F)C(=[CH2:1])[CH3:2])=[CH2:4] → C[C@@H](S)[C@H:3]1[C@@H](F)C(=[CH2:2])[CH2:1][CH2:4]1 (rearrangement): broken C2–H5; formed C1–C4, C3–H5; barrier 71 ± 2 kcal/mol, energy change -12 ± 1 kcal/mol

C[C@H](S)C([C@H:3](F)[C:2](C)=[CH2:1])=[CH2:4] → CC(S)/C(=[CH:3]\F)[CH3:4].C[C:2]#[CH:1] (fragmentation): broken C1–H5, C2–C3; formed C4–H5; barrier 73 ± 1 kcal/mol, energy change 37 ± 1 kcal/mol

C=C([C@H](F)[C:2](C)=[CH2:1])[C@H](C)[SH:3] → C=C1[C@H](F)[C@@H:2](C)[CH2:1][S:3][C@H]1C (rearrangement): broken S3–H4; formed C1–S3, C2–H4; barrier 78 ± 1 kcal/mol, energy change -19 ± 1 kcal/mol

CC([C@@H](F)[C:2]([C@H](C)S)=[CH2:3])=[CH2:1] → CC1=[CH:1][CH2:3][C@@H:2]([C@H](C)S)[C@@H]1F (rearrangement): broken C1–H4; formed C1–C3, C2–H4; barrier 108 ± 1 kcal/mol, energy change -19 ± 1 kcal/mol